Calculated reactions, lowest barriers found (gas phase, no zero-point energy; relative to separate molecules; products apart, ions in contact; closed-shell steps only)

reaction, reaction energy, barrier (kJ/mol)
BO.c1ccc(OC2CS2)cc1>>OBSCCOc1ccccc1  -194 ± 4  129 ± 4
BO.c1ccc(OC2CS2)cc1>>OB[C@@H]1C=CC(O[C@@H]2CS2)=CC1  10 ± 4  152 ± 4
BO.c1ccc(OC2CS2)cc1>>BO[C@@H]1C=CC=C(O[C@H]2CS2)C1  75 ± 4  271 ± 4
C1O[C@@H]1[C@H]1CS1.NO>>O/C=C/C1CS1.[NH3+][O-]  47 ± 2  198 ± 9
C#[N+][O-].CS(=O)(=O)C1CS1>>CS(=O)(=O)C1C[S+]1/C=N\[O-]  58 ± 3  80 ± 3
C#[N+][O-].CS(=O)(=O)C1CS1>>CS(=O)(=O)C1CON=CS1  -157 ± 3  224 ± 3
NP1[C@@H]2O[C@@]21F.O=CCC(=O)F>>O=C(F)C[C@H](O)NP1[C@@H]2O[C@@]21F  -82 ± 4  135 ± 4
O=P(O)(O)O.OB(O)C1CS1>>OB(OP(O)(O)(O)O)C1CS1  13 ± 3  64 ± 3
O=P(O)(O)O.OB(O)C1CS1>>C=C(S)B(O)O.O=P(O)(O)O  11 ± 3  204 ± 9
O=C(O)CC/C(O)=[O+]/CS>>O=C(CCC(O)=[OH+])OCS  44 ± 3  55 ± 3
O=C(O)CC/C(O)=[O+]/CS>>O.O=C1CC/C(=[O+]/CS)O1  69 ± 3  121 ± 3
O=C(O)CC/C(O)=[O+]/CS>>[O+]#CCCC(O)(O)OCS  159 ± 3  170 ± 3
O=C(O)CC/C(O)=[O+]/CS>>CC/C(O)=[O+]/CS.O=C=O  -5 ± 3  367 ± 3
CCC(=O)N(N)/C=C/O>>C/C=C(/O)N(N)/C=C/O  117 ± 3  299 ± 3
CCC(=O)N(N)/C=C/O>>C#CO.CC/C(O)=N/N  202 ± 3  364 ± 3
CCC(=O)N(N)/C=C/O>>NN1CC(O)CCC1=O  -83 ± 3  442 ± 3
Nc1ccc(C2CS2)cc1>>Nc1ccc(/C=C/S)cc1  3 ± 3  194 ± 9
Nc1ccc(C2CS2)cc1>>Nc1ccc(CC=S)cc1  11 ± 3  204 ± 3
Nc1ccc(C2CS2)cc1>>C=C(S)c1ccc(N)cc1  2 ± 3  254 ± 9
Nc1ccc(C2CS2)cc1>>NC1=CC/C(=C\C=S)C=C1  108 ± 3  333 ± 9
ClC1CC=CCO1>>C=CC(Cl)CC=O  23 ± 2  207 ± 2
ClC1CC=CCO1>>OC/C=C\C=C/Cl  60 ± 2  331 ± 2
ClC1CC=CCO1>>OC/C=C\C=C\Cl  62 ± 2  331 ± 2
ClC1CC=CCO1>>CC1=CCC(Cl)O1  -20 ± 2  477 ± 2
C=C/C=C(\C)[SiH2]C>>C=C(/C=C\C)[SiH2]C  12 ± 2  163 ± 2
C=C/C=C(\C)[SiH2]C>>C=C/C=C\C[SiH2]C  -1 ± 2  293 ± 2
C=C/C=C(\C)[SiH2]C>>C/C=C/C(C)=[SiH]\C  70 ± 2  322 ± 2
C=C/C=C(\C)[SiH2]C>>C/C=C\C1(C)C[SiH2]1  94 ± 2  322 ± 2
C=C/C=C(\C)[SiH2]C>>C/C=C/C1(C)C[SiH2]1  84 ± 2  359 ± 9
CC(=O)C(C=N)CO>>C=O.CC(=O)/C=C/N  69 ± 2  123 ± 2
CC(=O)C(C=N)CO>>C/C(O)=C\C=N.C=O  112 ± 2  161 ± 2
CC(=O)C(C=N)CO>>C=C(O)C(C=N)CO  42 ± 2  195 ± 2
CC(=O)C(C=N)CO>>C=C(C=N)C(C)=O.O  47 ± 2  220 ± 2
CC(=O)C(C=N)CO>>CC(=O)/C(=C\N)CO  -34 ± 2  255 ± 2
CC(=O)C(C=N)CO>>C.N=CC1COC1=O  49 ± 2  365 ± 2
C#CC1CS1.Cl>>C=C(Cl)C1CS1  -136 ± 2  153 ± 2
C#CC1CS1.Cl>>Cl/C=C/C1CS1  -134 ± 2  198 ± 2
C#CC1CS1.Cl>>C#CC(S)CCl  -61 ± 2  202 ± 2